Hydrogen transfer between molecules, calculated barrier and reaction energy (gas phase, no zero-point energy; relative to separate molecules; products in contact; closed-shell steps only)

(barrier, reaction energy; kJ/mol)
C1CN2CC1N2.CN1CC1=C=N → C1CN2CC1[N-]2.C[N+]1=C(C=N)C1: 199 ± 9, 124 ± 9
C1CNCN=N1.C=C=NC(O)S → C1=N[N-]CCN1.CC#[N+]C(O)S: 158 ± 4, 92 ± 9
C1=C(c2cccs2)C1.O=[O+][O-] → C1=CC(=C2C=C2)[S+]=C1.[O-]OO: 73 ± 9, 55 ± 9
C=C=NC(F)F.OC1CNO1 → C=C[N-]C(F)F.OC1C=[NH+]O1: 244 ± 9, 205 ± 9
C1=C(c2cccs2)C1.CS → C1=CC(=C2CC2)[S+]=C1.C[S-]: 117 ± 9, 106 ± 9
BO.O=[N+]([O-])C1=CC1 → B[O-].O=[N+](O)C1=CC1: 182 ± 2, 149 ± 2
C=CN(C)C.OC1=CC1 → CC=[N+](C)C.[O-]C1=CC1: 55 ± 3, 46 ± 3
C=CN(C)C.SC1=CC1 → CC=[N+](C)C.[S-]C1=CC1: 49 ± 3, 25 ± 3
CNC.SC1=CC1 → C[NH2+]C.[S-]C1=CC1: 23 ± 2, -8 ± 2
NN.SC1=CC1 → [NH-]N.[SH+]=C1CC1: 162 ± 9, 116 ± 9